Calculated reactions, lowest barriers found (gas phase, no zero-point energy; relative to separate molecules; machine-learned potential, ±3 kJ/mol)

# O=C1N=CC1O.OC#CPO

| product | reaction energy (kJ/mol) | barrier (kJ/mol) |
|---|---|---|
| OPC#CO[C@H]1N=C(O)[C@H]1O | -63 | 171 |